Loss of methane, calculated reaction energy (gas phase, electronic energies; products apart; closed-shell steps only; from a machine-learned potential)

(reaction energy; kcal/mol)
CC[C@@]1([C@@H](C)O)CO1 → C.CCC1(C=O)CO1: 13.6 ± 0.3
C=C=C(N)C(C)(O)CO → C.C=C=C(N)C(=O)CO: 6.8 ± 0.6
CC/C=C(\CC)C(Cl)CC → C.C=C/C(=C\C)C(Cl)CC: 19.5 ± 0.7
C=C(CC)C/C(C)=N/OC → C.C=C(CC)CC(=C)N=O: 27.1 ± 0.7
BCOCC(C)(C)O → BCOCC(C)=O.C: 12.4 ± 0.6
C[C@@H]1COC(=C=N)[C@H]1C → C.CC1C=C(C#N)OC1: -10.5 ± 0.6
CNC(Cl)OC → C.CNC(=O)Cl: -18.2 ± 0.4
C[BH-](C)/[NH+]=C/O → C.CBN[C]O: 17.7 ± 0.4
CCC1=C(O)C(=O)CC(C)C1 → C.C=C1CC(C)CC(=O)C1=O: 27.6 ± 0.4
COC(C)C(C)=C=C(O)F → C.COC(C)C#CC(=O)F: -0.5 ± 0.7
CO[C@@]1(C)NC(=O)[C@H](N)[C@H]1C → C.COC1=NC(=O)[C@H](N)[C@H]1C: 14.4 ± 0.8
C[C@@H]1NC[C@@]1(C)CC(C)(C)N → C.C/C(N)=C/[C@]1(C)CN[C@H]1C: 11.8 ± 0.8